Computed reactions, easiest found (gas phase, no zero-point energy; reactants and products apart; ±3 kJ/mol)

Reactions of BO.CCC(=O)SC
→ CCC(OBO)SC: activation energy 64 kJ/mol; ΔE -170 kJ/mol  (addition)
→ CCC1(SC)O[BH2-][OH+]1: activation energy 86 kJ/mol; ΔE +67 kJ/mol  ([2+2] cycloaddition)
→ BOC(O)(CC)SC: activation energy 166 kJ/mol; ΔE +19 kJ/mol  (addition)
→ BOC(=O)CC.CS: activation energy 180 kJ/mol; ΔE +23 kJ/mol
→ CCC1=[S+]C[BH-](O)O1.[H][H]: activation energy 181 kJ/mol; ΔE -19 kJ/mol
→ CSC(=O)CCBO.[H][H]: activation energy 183 kJ/mol; ΔE +22 kJ/mol
Reactions of BO.CSC(=O)CCCl
→ CSC1(CCCl)O[BH2-][OH+]1: activation energy 83 kJ/mol; ΔE +61 kJ/mol  ([2+2] cycloaddition)
→ BOC(O)(CCCl)SC: activation energy 169 kJ/mol; ΔE +9 kJ/mol  (addition)
→ O=C(CCCl)SCBO.[H][H]: activation energy 174 kJ/mol; ΔE +34 kJ/mol
→ CSC(=O)C(BO)CCl.[H][H]: activation energy 179 kJ/mol; ΔE +17 kJ/mol
→ BOC(=O)CCCl.CS: activation energy 182 kJ/mol; ΔE +28 kJ/mol
→ CSC(=O)CC(Cl)BO.[H][H]: activation energy 195 kJ/mol; ΔE +21 kJ/mol
Reactions of BO.COC(=O)CC(=O)SC
→ COC(CC(=O)SC)OBO: activation energy 75 kJ/mol; ΔE -159 kJ/mol  (addition)
→ BOC(O)(CC(=O)SC)OC: activation energy 166 kJ/mol; ΔE +4 kJ/mol  (addition)
→ BOC(=O)CC(=O)SC.CO: activation energy 196 kJ/mol; ΔE +67 kJ/mol